Lowest calculated barriers found (gas phase, electronic energies; reactants and products apart; closed-shell steps only)

# C1=CSNO1.N=CCC(F)F

| product | reaction energy (kcal/mol) | barrier (kcal/mol) |
|---|---|---|
| FC(F)/C=C/NC1CSNO1 | -23.4 ± 0.8 | 36.1 ± 0.8 |
| NC(CC(F)F)N1OC=CS1 | -21.2 ± 0.8 | 43.2 ± 2.1 |


# CC(O)(Cl)/N=C1\CNCN1

| product | reaction energy (kcal/mol) | barrier (kcal/mol) |
|---|---|---|
| CC(=O)/N=C1\CNCN1.Cl | -0.7 ± 0.7 | 13.2 ± 0.7 |
| CC(O)(Cl)NC1=NCNC1 | -1.0 ± 0.7 | 52.1 ± 0.7 |
| C/C(Cl)=N/C1=CNCN1.O | 24.3 ± 0.7 | 61.2 ± 0.7 |


# C1CSSS1.ClC1=COPC1

| product | reaction energy (kcal/mol) | barrier (kcal/mol) |
|---|---|---|
| Cl[C@H]1CPO[C@@H]1[C@@H]1CSSS1 | -26.3 ± 0.8 | 82.3 ± 0.8 |
| Cl[C@]1([C@H]2CSSS2)COPC1 | -24.1 ± 0.8 | 92.1 ± 0.9 |


# CS/C(N)=N/O

| product | reaction energy (kcal/mol) | barrier (kcal/mol) |
|---|---|---|
| CSN=C=N.O | -3.7 ± 0.4 | 43.5 ± 0.4 |
| CSC(=[NH2+])N[O-] | 10.8 ± 0.4 | 53.9 ± 0.4 |
| CN(O)C(N)=S | -1.5 ± 0.4 | 62.4 ± 0.4 |


# C=CC(C)(N=C)SC(C)=O

| product | reaction energy (kcal/mol) | barrier (kcal/mol) |
|---|---|---|
| C=C/C(C)=N\COC(C)=S | 3.1 ± 0.7 | 31.9 ± 0.8 |
| C=N/C(C)=C/COC(C)=S | 7.1 ± 0.7 | 34.1 ± 0.7 |
| C=CC(=C)N=C.CC(O)=S | 20.3 ± 0.7 | 40.7 ± 0.7 |
| C=CC1(C)NCOC(=C)S1 | 6.9 ± 0.7 | 49.8 ± 0.8 |
| C=C=C(C)N=C.CC(O)=S | 34.5 ± 0.7 | 49.9 ± 0.7 |
| C=N[C@]1(C)SC(=C)O[C@@H]1C | -0.5 ± 0.7 | 54.2 ± 0.7 |
| C=C=O.C=CC(C)(S)N=C | 33.5 ± 0.7 | 69.7 ± 0.7 |


# CC1=CC[C@H](C=S)[C@@]1(C)Cl

| product | reaction energy (kcal/mol) | barrier (kcal/mol) |
|---|---|---|
| CC1=C(C)C(C=S)C=C1.Cl | 15.4 ± 0.7 | 36.2 ± 0.7 |
| CC1=CCC(C=S)=C1C.Cl | 5.4 ± 0.7 | 37.1 ± 0.7 |
| C=C1C(C)=CCC1C=S.Cl | 16.3 ± 0.7 | 40.2 ± 0.7 |
| C=C1[C@H]2C[C@H]([C@H]2S)[C@@]1(C)Cl | 16.6 ± 0.7 | 47.8 ± 0.7 |
| CC1=CC/C(=C/S)C1(C)Cl | -0.8 ± 0.7 | 61.3 ± 0.7 |
| C.CC1=C(Cl)C(C=S)C=C1 | 20.3 ± 0.7 | 79.8 ± 0.7 |